Calculated relative energies of isomers, kcal/mol (electronic energies, gas phase; best shapes found; from a machine-learned potential)

C[C@H]1CNC(=O)[C@H](C)C1 < C[C@H]1CN=C(O)[C@H](C)C1 < CCCC(C)CN=C=O < CC1=C(O)NCC(C)C1 < C[C@@H](C=N)C[C@@H](C)C=O < CC(=C=O)CC(C)CN
0.0, 9.8 ± 0.6, 13.9 ± 0.6, 21.8 ± 0.6, 33.3 ± 0.6, 39.2 ± 0.6

CC(C)C1=CCC(O)(CC(=O)O)O1 < C=CC(OC(=O)CC(=O)O)C(C)C < CC(C)/C=C/COC(=O)CC(=O)O
0.0, 3.6 ± 0.5, 5.4 ± 0.5

CC1=NN(CS)C(C)B1 < C=CB/C(C)=N\NCS < C=CB/C(C)=N\[NH2+]C[S-]
0.0, 23.1 ± 0.7, 46.3 ± 0.7

C#CN(C=O)CC(C)F < C#CN1C[C@H](C)O[C@H]1F < C#CN(CC=C)C(O)F
0.0, 5.8 ± 0.6, 18.2 ± 0.6

CO/C=C/C=C(\C)Cl < CO/C=C\C=C(/C)Cl < C=C(Cl)/C=C/COC < COCC1C=C(Cl)C1
0.0, 1.3 ± 0.6, 6.8 ± 0.6, 15.6 ± 0.6

C[C@H]1COC(=O)[C@@H]1C < CC1CCCOC1=O < C/C=C\OC(=O)CC < C=CCOC(=O)CC < CCC1(O)CC=CO1 < CCC1(O)C=CCO1 < CCC(=O)OC1CC1 < C=CCO/C(O)=C\C
0.0, 4.3 ± 0.3, 16.3 ± 0.3, 19.4 ± 0.3, 22.1 ± 0.3, 25.6 ± 0.3, 26.4 ± 0.3, 48.6 ± 0.3

C[C@H]1COC(=O)[C@H]1OC(F)(F)F < OC1(COC(F)(F)F)CC=CO1 < C=CCOC(=O)COC(F)(F)F < O=C(COC(F)(F)F)OC1CC1
0.0, 17.1 ± 0.8, 18.7 ± 0.8, 25.6 ± 0.8

C[Si](C)(C)c1ccc[nH]1 < C[Si](C)(C)C1=NCC=C1 ≈ C[Si](C)(C)C1=CCC=N1 < CC12C=CCN1[Si]2(C)C
0.0, 17.8 ± 0.6, 17.8 ± 0.6, 36.5 ± 0.7

COC(=O)/C=C/COC(=O)CN(C)C < C=CC(OC(=O)CN(C)C)C(=O)OC < COC(=O)/C(=C/CO)O[C]CN(C)C
0.0, 2.2 ± 1.0, 75.2 ± 1.0

CC(=O)O/C=C/CBr < C=CC(Br)OC(C)=O < CC(=O)OC/C=C/Br < C=C1O[C@H](Br)[C@H](C)O1 < C=C1OCCC(Br)O1 < C=CC(Br)OC(=C)O
0.0, 1.5 ± 0.6, 2.6 ± 0.6, 12.9 ± 0.6, 17.2 ± 0.6, 28.1 ± 0.6